Calculated reactions (gas phase, no zero-point energy; relative to separate molecules; machine-learned potential)

CC(N1CS1)[BH2-:1][S+:4]1OC[NH:3][C:2]1=O → CC(N1CS1)[BH:1][S:4]OC[N:3]=[C:2]=O.[H:5][H:6] (loss of hydrogen): broken B1–H5, C2–S4, N3–H6; formed H5–H6; Ea = 45.5 ± 0.8 kcal/mol

* * *

CN1OC[CH:2]=[CH:1]1.ClCC1=[CH:3]O[NH:4]1 → CN1OC[C@H:2]([C@H:3]2O[N:4]=C2CCl)[CH2:1]1 (addition): broken N4–H5; formed C1–H5, C2–C3; Ea = 25.8 ± 0.8 kcal/mol

CN1OC[CH:2]=[CH:1]1.Cl[CH2:3]C1=[CH:4]ON1 → CN1OC[CH2:2][C@@H:1]1[C@H:4]1ON/C1=[CH:3]\Cl (addition): broken C3–H5; formed C1–C4, C2–H5; Ea = 37.6 ± 0.9 kcal/mol

* * *

NC(=[CH2:1])[C:2](Cl)(Cl)[N:3]=O → NC([CH2:1][N:3]=O)=[C:2](Cl)Cl ([1,3] shift of a group): broken C2–N3; formed C1–N3; Ea = 20.6 ± 2.1 kcal/mol

C=[C:1]([NH2:2])[C:3](Cl)(Cl)N=[O:4] → C=[C:1]=[NH:2].Cl[C:3](Cl)=N[OH:4] (fragmentation): broken C1–C3, N2–H5; formed O4–H5; Ea = 45.9 ± 0.6 kcal/mol

N[C:2](=[CH2:1])[C:3](Cl)(N=[O:5])[Cl:4] → N[C:2]1([Cl:4])[CH2:1][O:5]N=[C:3]1Cl (rearrangement): broken C3–Cl4; formed C1–O5, C2–Cl4; Ea = 47.3 ± 2.1 kcal/mol

N[C:2](=[CH2:1])[C:3](Cl)(Cl)N=[O:4] → Cl[C:3](Cl)=N[OH:4].N[C:2]#[CH:1] (fragmentation): broken C1–H5, C2–C3; formed O4–H5; Ea = 53.2 ± 0.6 kcal/mol